Computed reactions, easiest found (gas phase, no zero-point energy; products in contact; ±0.4 kcal/mol)

Reactions of C#CCC(=O)/C=C(/C)[O-]

| product | reaction energy (kcal/mol) | barrier (kcal/mol) |
|---|---|---|
| CC(=O)C1C=[C-]CC1=O | +18.6 | 36.6 |
| [CH-]=C1CC(=O)C1C(C)=O | +41.6 | 46.2 |
| C=C=C.CC([O-])=C=C=O | +29.6 | 48.1 |
| [C-]#CCC(=O)CC(C)=O | +27.6 | 56.5 |